Easiest reactions found, calculated (electronic energies, gas phase; products apart; closed-shell steps only; from a machine-learned potential, ±0.7 kcal/mol)

reaction, reaction energy, barrier (kcal/mol)
C=COC1=CC(C)(CN)OC1>>C#C.CC1(CN)CC(=O)CO1  18.0  61.2
C=COC1=CC(C)(CN)OC1>>C=CO/C(=C/C(=C)CN)CO  10.3  67.5
CCS/C(=N\C)C(C)(C)O>>C=C.CNC(=S)C(C)(C)O  11.3  52.6
CCS/C(=N\C)C(C)(C)O>>CC(C)=O.CCS.[C-]#[N+]C  35.8  57.2
CCS/C(=N\C)C(C)(C)O>>C=NC(=S)C(C)(C)O.CC  18.1  66.3
CCS/C(=N\C)C(C)(C)O>>C/N=C/C(C)(C)O.CC=S  23.6  71.0
CCS/C(=N\C)C(C)(C)O>>C=C(C)/C(=N/C)SCC.O  16.4  72.2
CCS/C(=N\C)C(C)(C)O>>CCSC(C)(C)/C(O)=N\C  -1.0  85.8
CCS/C(=N\C)C(C)(C)O>>C.CCS/C(=N\C)C(C)=O  10.5  97.5